Loss of ammonia: 6 computed examples (gas phase, no zero-point energy; products apart; closed-shell steps only; ±3 kJ/mol)

reaction energy, barrier in kJ/mol
- NOC(CCF)=C(O)O → N.O=C(O)C(=O)CCF: -223, 57
- NC(O)C1=CNO1 → N.O=CC1=CNO1: +41, 173
- CO[Si@H](O)[C@@H](PN)N(C)O → CO[SiH](O)C(=P)N(C)O.N: +79, 213
- NSCCC(Br)/C=C/F → F/C=C/C(Br)CC=S.N: +47, 241
- CC(C)(C)OCC(N)O → CC(C)(C)O/C=C\O.N: +76, 309
- CC[C@H]1CC[C@@]1(N)S → CCC1CC=C1S.N: +81, 313